Lowest calculated barriers found (gas phase, no zero-point energy; products apart; machine-learned potential)

Start: C/C(O)=N\SN(C)C=S

| product | reaction energy (kcal/mol) | barrier (kcal/mol) |
|---|---|---|
| CC(=O)NSN(C)C=S | -10.3 ± 0.6 | 34.0 ± 0.6 |
| CC(O)N=S.CN=C=S | 32.3 ± 2.1 | 61.1 ± 0.7 |
| C=NC=S.CC(O)N=S | 53.5 ± 2.1 | 65.8 ± 2.1 |
| C.CN(C=S)SN=C=O | 9.3 ± 0.6 | 91.2 ± 0.7 |